Isomers by computed energy, kcal/mol (gas phase, no zero-point energy; best shapes found; ±0.6 kcal/mol)

C=C(CC)CNC(N)=O < CCC1(C)CN=C(N)O1 < CCC(C)/C=N\C(N)=O < CCC1(C)CNC(=N)O1 < CCC(C)(O)CN=C=N
0.0, 0.7, 1.3, 3.5, 22.0

CC(=O)C(CO)C(=O)O < C/C(O)=C(/CO)C(=O)O < C/C(O)=C1/COC1(O)O
0.0, 3.2, 34.2

CC1(C)COCC1N < C=C(C)C(N)COC < COCC1NC1(C)C
0.0, 17.7, 26.5

C[C@@H]1[C@H](N)[C@H](C)NC[C@H]1S < CC(=N)[C@@H](N)[C@@H](C)[C@@H](C)S < C=N[C@@H](C)[C@@H](N)[C@@H](C)CS < C[C@@H]1[NH2+]C[C-](S)[C@H](C)[C@@H]1N
0.0, 8.6, 19.9, 58.7